Calculated relative energies of isomers, kcal/mol (gas phase, no zero-point energy; best shapes found; from a machine-learned potential, ±0.6 kcal/mol)

| isomer | energy |
|---|---|
| N#CCC(=O)/C=C\N | 0 |
| N#CC/C(O)=C/C=N | 7 |
| N#CC/C(O)=C\C=N | 19 |
| N#CCC1(O)C=CN1 | 36 |
| N#CC[C@]1(O)[C@@H]2CN21 | 52 |
| C=C=NC1C=C(O)N1 | 64 |